Calculated relative energies of isomers, eV (gas phase, electronic energies; best shapes found; from a machine-learned potential, ±0.014 eV)

isomer,energy
CNBC(C)=C=CO,0.00
C=C1OC1(C)BNC,0.16
C#CC(C)(O)BNC,0.20

isomer,energy
CC1(C)OCCC1=O,0.00
C=C(C)C(=O)CCO,0.39
CC1(C)OCC=C1O,0.52
C[C@@]12OCC[C@]1(C)O2,0.65
C=COC(C)(C)C=O,1.01
CC1(C)OCC1C=O,1.02
C[C@@]12C[C@]1(O)CCO2,1.17